Lowest calculated barriers found (electronic energies, gas phase; products apart; ±3 kJ/mol)

product, barrier, reaction energy (kJ/mol)

Start: N=N/C(=C(\O)F)C(N)CCl
N/N=C(/C(=O)F)C(N)CCl	185	-96
F.N=NC(=C=O)C(N)CCl	243	47
N=CCCl.N=N/C=C(\O)F	355	111
CCl.N=C/C(N=N)=C(/O)F	469	114